[1,5] hydrogen shift, calculated (electronic energies, gas phase; closed-shell steps only; ±0.6 kcal/mol)

(reaction energy, barrier; kcal/mol)
SC1=CCNC=N1 → SC1=NC=NCC1: -2.7, 49.3
CC(C)C(/C=C/O)=C\C=S → CC(C)/C(C=C=S)=C/CO: 10.0, 78.0
O=C=C=C(F)C1=CC1 → O=C=CC(F)=C1C=C1: 0.7, 57.9
CC#C/N=C(/Br)C(=O)Br → C=C=C=NC(Br)C(=O)Br: 7.1, 75.8
CC/C(C=N)=N/CF → CCC(=C/N)/N=C/F: -4.4, 31.5
C=N/C(S)=C(\N)OC → C/N=C(/S)C(=N)OC: -7.9, 38.5